Calculated reactions (gas phase, no zero-point energy; closed-shell steps only)

Reactions of CO[C@]1(C(C)C)CC[C@@H]1O
* C=CC(CO)(OC)C(C)C, activation energy 77.7 ± 0.4 kcal/mol
* CCC(C=O)(OC)C(C)C, activation energy 80.5 ± 0.4 kcal/mol


Reactions of NC(=O)[C@H]1CCC[C@@H](ON=O)C1
* N=O.NC(=O)C1CCCC(=O)C1, activation energy 40.5 ± 0.8 kcal/mol
* NC(=O)C1C=CCCC1.O=NO, activation energy 57.0 ± 0.8 kcal/mol
* NC(=O)C(CC=O)CCCN=O, activation energy 62.4 ± 0.8 kcal/mol
* NC(=O)[C@@H]1C[C@H](O)C[C@H](N=O)C1, activation energy 69.7 ± 0.8 kcal/mol
* N=C=O.O=NOC1CCCCC1, activation energy 87.8 ± 0.8 kcal/mol  (loss of isocyanic acid)
* NC(=O)[C@H]1CCCO[C@@H](N=O)C1, activation energy 96.3 ± 2.2 kcal/mol


Reactions of C=CC(S/C=C/C(C)=O)c1cccs1
* C/C([O-])=C\C=S.C=C/C=C1\C=CC=[S+]1, activation energy 49.8 ± 2.5 kcal/mol  (dissociation)
* C=C/C(S/C=C/C(C)=O)=C1/CC=CS1, activation energy 90.4 ± 1.0 kcal/mol  ([1,3] hydrogen shift)


Reactions of CCC1=C(F)N2CN12
* CCC1=NCN=C1F, activation energy 18.2 ± 2.1 kcal/mol  (ring opening)
* CCC1=NN2CC12F, activation energy 30.0 ± 0.6 kcal/mol  ([1,3] shift of a group)
* CCC1=NC=NC1F, activation energy 67.5 ± 0.8 kcal/mol


Reactions of N[C@]1(N=O)C=C[C@H]1O
* N/C(=C/C=C/O)N=O, activation energy 7.2 ± 0.6 kcal/mol  (ring opening)
* NC(/C=C\C=O)=N/O, activation energy 12.3 ± 0.6 kcal/mol


Reactions of C=CC(S)S/C=C\CCO
* OCCC(C=S)C/C=C/S, activation energy 31.3 ± 0.7 kcal/mol  ([3,3] sigmatropic shift)
* C=CC=S.OCCCC=S, activation energy 33.4 ± 0.7 kcal/mol
* C=CC=S.OCC/C=C\S, activation energy 42.9 ± 0.7 kcal/mol
* C=C[C@H]1SC[C@H](CCO)S1, activation energy 53.8 ± 0.8 kcal/mol
* C=C/C=C\SC(S)C=C.O, activation energy 62.0 ± 0.7 kcal/mol  (loss of water)
* C=C[C@H](S)SC[C@@H]1CCO1, activation energy 70.5 ± 0.7 kcal/mol


Reactions of C[C@H](N)[C@]1(C)C[C@@]1(C)N=C=O
* C=C(C/C(C)=N\C=O)C(C)N, activation energy 47.5 ± 0.8 kcal/mol
* C/C(C/C(C)=C(\C)N)=N/C=O, activation energy 62.4 ± 2.1 kcal/mol
* C=C1C[C@@]1(C)[C@H](C)N.N#CO, activation energy 67.2 ± 0.8 kcal/mol
* C/C(N)=C(/C)C(C)(C)N=C=O, activation energy 75.3 ± 2.1 kcal/mol
* CC1=C[C@@]1(C)[C@H](C)N.N=C=O, activation energy 81.9 ± 0.8 kcal/mol  (loss of isocyanic acid)


Reactions of FCOPS
* OCF.P=S, activation energy 40.5 ± 0.3 kcal/mol
* C=O.FPS, activation energy 51.6 ± 0.3 kcal/mol  (loss of formaldehyde)
* FCOP=S.[H][H], activation energy 58.3 ± 0.3 kcal/mol  (loss of hydrogen)